Calculated reactions, lowest barriers found (gas phase, no zero-point energy; reactants and products apart; closed-shell steps only; machine-learned potential)

Start: C=C1C=C(C)CCC1=O
- CC1=CCC(=O)C(C)=C1: barrier 3.16 ± 0.02 eV, ΔE -0.18 ± 0.02 eV
- CC12C=C(C1)C(=O)CC2: barrier 3.44 ± 0.02 eV, ΔE 2.46 ± 0.02 eV
- C=C/C(C)=C\C(=C)C=O: barrier 3.52 ± 0.02 eV, ΔE 1.12 ± 0.02 eV
- C=C1C=C(C)[C@H]2C[C@@]12O: barrier 3.65 ± 0.09 eV, ΔE 1.08 ± 0.02 eV
- C=C1C=C(C)C(=O)CC1: barrier 3.71 ± 0.02 eV, ΔE -0.11 ± 0.02 eV

* * *

Start: CCO/C=C(\OC)OC(C)F
- C=C.CO[C@H](C=O)O[C@H](C)F: barrier 2.12 ± 0.03 eV, ΔE 0.35 ± 0.03 eV
- C=CF.CCO/C=C(/O)OC: barrier 3.31 ± 0.03 eV, ΔE 1.12 ± 0.03 eV

* * *

Start: FC#CC=C=S.OC=C=C(O)Cl
- O=CC(=C(\O)Cl)/C(S)=C\C#CF: barrier 0.32 ± 0.04 eV, ΔE -2.81 ± 0.04 eV
- O=C(Cl)/C(=C\O)S/C=C/C#CF: barrier 0.65 ± 0.04 eV, ΔE -2.93 ± 0.04 eV

* * *

Start: CC#CSC=O.Sc1c[nH]oss1
- C/C=C(\SC=O)C1NOSSC1=S: barrier 1.06 ± 0.04 eV, ΔE -1.55 ± 0.04 eV
- C/C(=C\SC=O)C1(S)C=NOSS1: barrier 1.72 ± 0.04 eV, ΔE -1.82 ± 0.04 eV

* * *

Start: C=CC1(C=O)C=CN=NO1
- C=C/C(C=O)=C\C=N/N=O: barrier 1.44 ± 0.03 eV, ΔE 0.39 ± 0.03 eV
- C=CC1=CC=NN(C=O)O1: barrier 1.58 ± 0.03 eV, ΔE -0.19 ± 0.03 eV
- O=C[C@]12ON3C[C@H]1[C@H]2C=N3: barrier 1.63 ± 0.03 eV, ΔE 0.00 ± 0.03 eV
- O=CC1=CCN(N=O)C=C1: barrier 2.16 ± 0.03 eV, ΔE -0.98 ± 0.03 eV
- C=CN1N=CC=C(C=O)O1: barrier 2.51 ± 0.03 eV, ΔE 0.29 ± 0.03 eV
- C=C[C@]12ON3N=C[C@H]1O[C@@H]32: barrier 2.61 ± 0.03 eV, ΔE 1.90 ± 0.03 eV
- C=CC1(C=O)C[C]N=NO1: barrier 3.74 ± 0.03 eV, ΔE 2.35 ± 0.03 eV

* * *

Start: O[C@H]1[SiH2]N2C[C@@H]1C(Br)=N2
- O[C@H]1[SiH-]N2C[C@@H]1C(Br)=[NH+]2: barrier 2.61 ± 0.03 eV, ΔE 2.11 ± 0.03 eV
- O[C@@H]1[C@@H]2CN[Si@H]1N=C2Br: barrier 2.99 ± 0.09 eV, ΔE -2.09 ± 0.03 eV
- BrC1=NN2CC1CO[SiH2]2: barrier 3.14 ± 0.03 eV, ΔE -1.59 ± 0.03 eV
- O=C[SiH2]N1CCC(Br)=N1: barrier 3.65 ± 0.03 eV, ΔE -0.19 ± 0.03 eV
- CC1=C(Br)N=N[SiH2]C1O: barrier 3.88 ± 0.04 eV, ΔE 0.68 ± 0.03 eV

* * *

Start: ClC1OC=CCO1
- C=CC=O.O=CCl: barrier 1.48 ± 0.02 eV, ΔE 0.41 ± 0.02 eV
- Cl[C@@]12OC[C@@H]1CO2: barrier 3.78 ± 0.09 eV, ΔE 1.07 ± 0.02 eV

* * *

Start: CON1NC(=O)O1.NCC(S)CN
- CON=O.N=C([O-])[NH2+]CC(S)CN: barrier 0.86 ± 0.04 eV, ΔE -0.85 ± 0.04 eV